Computed barriers for different R in [R]C=CC#N with isoprene ([4+2] cycloaddition) (gas phase, electronic energies; relative to separate molecules; lowest routes found; machine-learned potential, ±0.8 kcal/mol)

R = dimethylphosphino: C=CC(=C)C.CP(C)/C=C/C#N → CC1=CC[C@H](C#N)[C@@H](P(C)C)C1

| R | barrier (kcal/mol) | reaction energy (kcal/mol) |
|---|---|---|
| formyl | 14.3 | -42.8 |
| carboxy | 16.8 | -44.5 |
| silyl | 18.9 | -42.1 |
| bromo | 19.4 | -48.1 |
| dimethylphosphino | 20.2 | -42.2 |
| ethynyl | 20.3 | -42.6 |
| methyl | 21.3 | -43.5 |
| acetamido | 21.4 | -41.5 |